Computed reactions and barriers (gas phase, electronic energies; products apart; ±0.7 kcal/mol)

C=[C:1]([PH2:2])[O:3]C#[C:4]CC#CC → C=[C:1]=[PH:2].CC#CC[CH:4]=C=[O:3] (fragmentation): broken C1–O3, P2–H5; formed C4–H5; activation energy 33.9 kcal/mol, energy change -7.9 kcal/mol

C=C(OC#[C:2]CC#CC)[PH2:1] → C=C1O[C][CH:2](CC#CC)[PH:1]1 (rearrangement): broken P1–H3; formed P1–C2, C2–H3; activation energy 36.4 kcal/mol, energy change -5.3 kcal/mol

CC#CC[C:4]#C[O:3][C:2](P)=[CH2:1] → CC#CC[CH:4]=C=[O:3].P[C:2]#[CH:1] (fragmentation): broken C1–H5, C2–O3; formed C4–H5; activation energy 41.2 kcal/mol, energy change -4.0 kcal/mol

CC#CCC#COC(=[CH2:1])[PH2:2] → CC#CCC#COC([CH3:1])=[PH:2] ([1,3] hydrogen shift): broken P2–H3; formed C1–H3; activation energy 66.1 kcal/mol, energy change -4.1 kcal/mol

C=C(P)OC#C[CH2:1][C:2]#[C:3]C → C=C(P)OC#C[CH:1]1[CH:2]=[C:3]1C (rearrangement): broken C1–H4; formed C1–C3, C2–H4; activation energy 72.9 kcal/mol, energy change 16.1 kcal/mol